Calculated reactions (electronic energies, gas phase; relative to separate molecules; from a machine-learned potential, ±0.9 kcal/mol)

C1SC2=NNC12.N#CC(=O)N1NO1

| product | barrier (kcal/mol) |
|---|---|
| N=C(C(=O)N1NO1)[C@]12N=N[C@H]1CS2 | 21.5 |
| N#CC(=O)N1N=C2SCC21.N1NO1 | 47.0 |